Computed reactions, easiest found (gas phase, electronic energies; reactants and products apart)

reaction, barrier, reaction energy (kcal/mol)
C=C.S >> CCS  48.0 ± 0.2  -23.1 ± 0.2
C=COC(F)(F)F.O=[O+][O-] >> FC(F)(F)OC1COOO1  4.6 ± 0.7  -59.1 ± 0.8
C=COC(F)(F)F.O=[O+][O-] >> OOO/C=C/OC(F)(F)F  38.8 ± 2.6  -40.0 ± 1.9
CC/C=C/C(=O)N=[N+]=[N-] >> CC/C=C/c1nnno1  18.9 ± 0.6  12.8 ± 0.6
CC/C=C/C(=O)N=[N+]=[N-] >> CC/C=C/N=C=O.N#N  30.9 ± 0.6  -52.6 ± 0.6
CC/C=C/C(=O)N=[N+]=[N-] >> CCC(C=C=O)N=[N+]=[N-]  41.8 ± 0.6  17.7 ± 0.6
CC/C=C/C(=O)N=[N+]=[N-] >> CCC=C=C=O.[N-]=[N+]=N  62.9 ± 0.7  49.6 ± 0.6
CC/C=C/C(=O)N=[N+]=[N-] >> CCC=C=C(O)N=[N+]=[N-]  77.8 ± 0.6  39.1 ± 0.6
C=CC=C.C=Cc1ccco1 >> C1=CCC(c2ccco2)CC1  20.4 ± 0.4  -41.0 ± 0.4
C=CC=C.C=Cc1ccco1 >> C=C[C@H]1CCC=C2OC=C[C@H]21  21.8 ± 0.4  -20.5 ± 0.4
C=CC=C.C=Cc1ccco1 >> C=CC1=C[C@H]2CC=CC[C@H]2O1  28.3 ± 0.4  -24.8 ± 0.4
C=CC=C.C=Cc1ccco1 >> C=C[C@H]1CC=C2OC=C[C@@H]2C1  28.9 ± 0.5  -20.3 ± 0.4
C=CC=C.C=Cc1ccco1 >> C=C=CCC(C)c1ccco1  47.6 ± 0.5  -9.1 ± 0.4